Calculated relative energies of isomers, kcal/mol (gas phase, electronic energies; best shapes found; machine-learned potential)

isomer,energy
COC[C@H]1CC[C@H](C)C1,0.0
C=C(COC)CC(C)C,13.8 ± 0.4
CO[C@H]1C[C@H]1CC(C)C,21.9 ± 0.4

isomer,energy
CB(C)SC(C)(C)Cl,0.0
CSB(C)C(C)(C)Cl,0.3 ± 0.6
CSC(C)(Cl)B(C)C,20.2 ± 0.6

isomer,energy
CCC(=C=O)C(=O)O,0.0
CCOC(=O)C=C=O,9.4 ± 0.3
CCOC(O)=C=C=O,36.7 ± 0.3
CCOC#CC(=O)O,45.5 ± 0.3

isomer,energy
C=C/C=C/C=C/OC(F)(F)F,0.0
C=C[C@H]1C=C[C@@H]1OC(F)(F)F,14.0 ± 0.8
FC(F)(F)O/C=C/C1C=CC1,16.1 ± 0.8